Easiest reactions found, calculated (gas phase, no zero-point energy; products apart; closed-shell steps only)

C=C(F)N(C#CF)CC(C)O
→ CC(O)C[N+]1=C(F)CC(F)=[C-]1: barrier 115 ± 3 kJ/mol, ΔE = -34 ± 3 kJ/mol
→ C=C(F)N1CC(C)O/C1=C/F: barrier 202 ± 3 kJ/mol, ΔE = -190 ± 3 kJ/mol
→ C=C(F)N(C#CF)/C=C/C.O: barrier 296 ± 3 kJ/mol, ΔE = 50 ± 3 kJ/mol

[NH-]/C(F)=N/CC1CC1
→ C=CCC/N=C(/[NH-])F: barrier 280 ± 9 kJ/mol, ΔE = -27 ± 2 kJ/mol

C/C=C(\F)C(=S)CC
→ C=C/C(F)=C(\S)CC: barrier 238 ± 2 kJ/mol, ΔE = 15 ± 2 kJ/mol
→ C/C=C(F)/C(S)=C/C: barrier 251 ± 2 kJ/mol, ΔE = 7 ± 2 kJ/mol
→ CCC(=S)C1(F)CC1: barrier 265 ± 9 kJ/mol, ΔE = 39 ± 2 kJ/mol
→ C/C=C(\F)C1(S)CC1: barrier 282 ± 9 kJ/mol, ΔE = 51 ± 2 kJ/mol
→ C/C=C(\F)C=S.C=C: barrier 304 ± 9 kJ/mol, ΔE = 122 ± 2 kJ/mol
→ C=C.CCC(F)=C=S: barrier 317 ± 2 kJ/mol, ΔE = 179 ± 2 kJ/mol
→ CCC(=S)/C=C(/C)F: barrier 426 ± 3 kJ/mol, ΔE = -11 ± 2 kJ/mol

NC(=O)OC(=O)CBr
→ N=C=O.O=C(O)CBr: barrier 91 ± 2 kJ/mol, ΔE = 49 ± 2 kJ/mol
→ NC(=O)CBr.O=C=O: barrier 149 ± 2 kJ/mol, ΔE = -53 ± 2 kJ/mol
→ NC(=O)O.O=C=CBr: barrier 159 ± 2 kJ/mol, ΔE = 130 ± 2 kJ/mol
→ N=C(O)OC(=O)CBr: barrier 232 ± 2 kJ/mol, ΔE = 70 ± 2 kJ/mol

N=C(O)C=C=C=O
→ NC(=O)C=C=C=O: barrier 152 ± 2 kJ/mol, ΔE = -50 ± 2 kJ/mol
→ O=C=CC1N=C1O: barrier 188 ± 9 kJ/mol, ΔE = 68 ± 2 kJ/mol
→ N#CC=C=C=O.O: barrier 282 ± 2 kJ/mol, ΔE = 56 ± 2 kJ/mol
→ N=C1C=C=C(O)O1: barrier 289 ± 2 kJ/mol, ΔE = 94 ± 2 kJ/mol
→ O=C=C1CC(=O)N1: barrier 325 ± 9 kJ/mol, ΔE = -21 ± 2 kJ/mol
→ C=C=C=O.N=C=O: barrier 361 ± 2 kJ/mol, ΔE = 30 ± 2 kJ/mol
→ O=C1C=CC(O)=N1: barrier 439 ± 2 kJ/mol, ΔE = -151 ± 2 kJ/mol

OC[C@@H](CCl)[C@@H](O)[SiH3]
→ O[C@H]1[SiH2]OC[C@H]1CCl.[H][H]: barrier 170 ± 2 kJ/mol, ΔE = -36 ± 2 kJ/mol
→ OCC(CCl)C[SiH2]O: barrier 241 ± 2 kJ/mol, ΔE = -185 ± 2 kJ/mol
→ OCC(CCl)CO[SiH3]: barrier 252 ± 2 kJ/mol, ΔE = -101 ± 2 kJ/mol
→ OC[C@@H](CCl)[C@H]1O[SiH2]1.[H][H]: barrier 267 ± 2 kJ/mol, ΔE = 92 ± 2 kJ/mol
→ C=C(CO)C(O)[SiH3].Cl: barrier 268 ± 2 kJ/mol, ΔE = 79 ± 2 kJ/mol
→ O.OC/C(=C/[SiH3])CCl: barrier 282 ± 2 kJ/mol, ΔE = 39 ± 2 kJ/mol
→ O.OCC(C=[SiH2])CCl: barrier 293 ± 2 kJ/mol, ΔE = 114 ± 2 kJ/mol
→ OC[C@@H](Cl)C[C@@H](O)[SiH3]: barrier 296 ± 2 kJ/mol, ΔE = 1 ± 2 kJ/mol
→ O=C[SiH3].OCCCCl: barrier 398 ± 2 kJ/mol, ΔE = 86 ± 2 kJ/mol
→ C=O.OC([SiH3])CCCl: barrier 409 ± 3 kJ/mol, ΔE = 94 ± 2 kJ/mol

CO[C@@H]1[C@@H]2N=C[C@]12Cl
→ COC1C=NC=C1Cl: barrier 91 ± 9 kJ/mol, ΔE = -173 ± 2 kJ/mol
→ CO[C@@H]1C#[N+][CH-][C@@H]1Cl: barrier 209 ± 3 kJ/mol, ΔE = 92 ± 9 kJ/mol
→ CO/C=C1\NC=C1Cl: barrier 216 ± 3 kJ/mol, ΔE = -61 ± 2 kJ/mol

CC1(C)C=NCC1[SiH3]
→ C.CC1=CN=CC1[SiH3]: barrier 310 ± 2 kJ/mol, ΔE = 48 ± 2 kJ/mol
→ CC1(C)[C]NCC1[SiH3]: barrier 330 ± 2 kJ/mol, ΔE = 135 ± 2 kJ/mol
→ C=C([SiH3])C(C)(C)C=N: barrier 403 ± 2 kJ/mol, ΔE = 63 ± 2 kJ/mol

NC1([NH+]2[BH2-]O2)COC1
→ N=C1COC1.[BH2-]1N[OH+]1: barrier 176 ± 2 kJ/mol, ΔE = 169 ± 2 kJ/mol
→ NC1(NBO)COC1: barrier 189 ± 9 kJ/mol, ΔE = -335 ± 2 kJ/mol
→ [NH3+]C1(N2[BH2-]O2)COC1: barrier 193 ± 2 kJ/mol, ΔE = 125 ± 2 kJ/mol
→ NC12C[O+]([BH2-][NH+]1[O-])C2: barrier 200 ± 2 kJ/mol, ΔE = 128 ± 2 kJ/mol
→ B1NO1.N=C1COC1.[H][H]: barrier 231 ± 3 kJ/mol, ΔE = 194 ± 2 kJ/mol
→ C=O.CC(=[NH2+])NB[O-]: barrier 305 ± 2 kJ/mol, ΔE = -269 ± 2 kJ/mol
→ COCC(=N)[NH+]1[BH2-]O1: barrier 399 ± 2 kJ/mol, ΔE = -29 ± 2 kJ/mol

C/C(C=[OH+])=N/O
→ C/C(C=O)=[NH+]/O: barrier 221 ± 2 kJ/mol, ΔE = -47 ± 2 kJ/mol

C/C=C\COC(C)(C=N)OC
→ C/C=C\CO/C(C)=C\N.C=O: barrier 220 ± 3 kJ/mol, ΔE = 66 ± 3 kJ/mol
→ CO[C@@]1(C)C=N[C@H](C)CCO1: barrier 368 ± 3 kJ/mol, ΔE = -62 ± 3 kJ/mol
→ C[C@@H]1CCO[C@](C)(C=N)OC1: barrier 391 ± 3 kJ/mol, ΔE = -108 ± 3 kJ/mol

CN1CSC(=C=O)OC1N
→ CN(C=N)CSC(=O)C=O: barrier 100 ± 3 kJ/mol, ΔE = -78 ± 3 kJ/mol
→ CN1CSC2=C(O)NC1O2: barrier 255 ± 3 kJ/mol, ΔE = 65 ± 3 kJ/mol